Loss of isocyanic acid, calculated (gas phase, electronic energies; products apart; closed-shell steps only; ±2 kJ/mol)

barrier, reaction energy in kJ/mol
N#CCC(=N)N=C=O → N#CCC#N.N=C=O: 270, 39
N#CCC(=N)N=C=O → N#CC=C=N.N=C=O: 283, 117
CC(C)OCC(F)N=C=O → CC(C)O/C=C\F.N=C=O: 333, 94
C=C(S)C(N)=O → C=CS.N=C=O: 337, 76
N=C(O)C1=CCC1 → C1=CCC1.N=C=O: 342, 40
CB(N)C(=N)O → CBN.N=C=O: 354, 55
CC(C)OCC(F)N=C=O → C[C@@H]1C[C@H](F)CO1.N=C=O: 444, 11